Isomers by computed energy, eV (gas phase, no zero-point energy; best shapes found; from a machine-learned potential, ±0.03 eV)

CC#C/N=C\C=N  0.00
CC1=C=NC=CN1  0.11
CC=C=NC=C=N  0.13

C/C=C(Cl)/C=C/C(=O)O  0.00
CC(/C=C\C(=O)O)=C\Cl  0.35
C[C@@]12[C@H]([C@@H]1Cl)[C@@H]2C(=O)O  1.54
CC1=C(Cl)C1CC(=O)O  1.56
C=C=C(Cl)/C=C/C(O)O  2.07
CC1=C(Cl)C1C=C(O)O  2.64